Calculated reactions, lowest barriers found (gas phase, electronic energies; products apart; from a machine-learned potential, ±0.4 kcal/mol)

CCC(=O)C(C)=C=CO
  CCC1(O)C(C)=C1C=O   reaction energy 19.9 kcal/mol; activation energy 37.7 kcal/mol
  CCc1oc(O)cc1C   reaction energy -28.0 kcal/mol; activation energy 44.9 kcal/mol
  CCC(=O)/C(C)=C/C=O   reaction energy -21.4 kcal/mol; activation energy 49.2 kcal/mol  ([1,3] hydrogen shift)
  C.CCC(=O)C#CC=O   reaction energy 21.0 kcal/mol; activation energy 91.3 kcal/mol  (loss of methane)